Partners for O=CCCl: lowest computed barriers found (gas phase, electronic energies; relative to separate molecules; from a machine-learned potential, ±0.5 kcal/mol)

| partner | products | barrier (kcal/mol) | reaction energy (kcal/mol) |
|---|---|---|---|
| nitric acid | O=[N+]([O-])OC(O)CCl | 10 | -14 |
| hydrogen cyanide | N=CO/C=C\Cl | 39 | -3 |
| hydroxyborane | OBOCCCl | 12 | -57 |
| hydrogen chloride | OC(Cl)CCl | 26 | -13 |
| 1-methoxybutadiene | CO[C@H]1C=CCO[C@@H]1CCl | 28 | -22 |
| phosphoric acid | O=P(O)(O)OC(O)CCl | 4 | -13 |